Isomers, calculated energies in kcal/mol (gas phase, no zero-point energy; best shapes found; ±0.6 kcal/mol)

CC1=NN[C@](F)(S)[C@@H]1SNN < C/C(CSNN)=N/NC(F)=S < CC1=N[NH2+][C@](F)([S-])[C@@H]1SNN
0.0, 7.8, 16.2

---

CNC(=O)NC(C)O < CN/C(O)=N\C(C)O < C/N=C(/O)NC(C)O < C/N=C(\[O-])[NH2+]C(C)O < C[NH2+]/C([O-])=N/C(C)O
0.0, 16.9, 17.6, 29.7, 32.1